Computed reactions and their energies (gas phase, electronic energies; relative to separate molecules; products in contact; closed-shell steps only; from a machine-learned potential)

{"reactant": "C=CC(=O)OC.CO", "reactions_ev": [{"product": "C=CC(O)(OC)OC", "reaction_energy": 0.15, "error": 0.01, "type": "addition"}, {"product": "COCCC(=O)OC", "reaction_energy": -0.71, "error": 0.01, "type": "addition"}, {"product": "COC(=O)C(C)OC", "reaction_energy": -0.71, "error": 0.01, "type": "addition"}, {"product": "CO/C(O)=C/CCO", "reaction_energy": -0.1, "error": 0.01, "type": "addition"}]}


{"reactant": "CO[C@@]1(C)[C@H](C)CN[C@@]1(C)O", "reactions_ev": [{"product": "CO[C@](C)(C(C)=O)[C@H](C)CN", "reaction_energy": 0.32, "error": 0.03}]}


{"reactant": "CC(=O)CC=[N+](C)C", "reactions_ev": [{"product": "C=C=O.CC=[N+](C)C", "reaction_energy": 0.87, "error": 0.02, "type": "loss of ketene"}]}